Easiest reactions found, calculated (electronic energies, gas phase; products apart; ±0.7 kcal/mol)

reactant: CCC(C#CCC=N)SC
product: C#N.C=C=CC(CC)SC
barrier: 43.6 kcal/mol
reaction energy: +9.6 kcal/mol

reactant: CCC(C#CCC=N)SC
product: C=S.CCC=C=CCC=N
barrier: 45.1 kcal/mol
reaction energy: +27.8 kcal/mol

reactant: CCC(C#CCC=N)SC
product: CCC(=C=C1CC1N)SC
barrier: 53.1 kcal/mol
reaction energy: +18.1 kcal/mol

reactant: CCC(C#CCC=N)SC
product: CCC=C=C=CC=N.CS
barrier: 61.6 kcal/mol
reaction energy: +27.4 kcal/mol

reactant: CCC(C#CCC=N)SC
product: CCC(/C=C1\CC=N1)SC
barrier: 92.0 kcal/mol
reaction energy: -3.0 kcal/mol

reactant: CCC(C#CCC=N)SC
product: C#N.CC#CC(CC)SC
barrier: 97.6 kcal/mol
reaction energy: +7.8 kcal/mol

reactant: CCC(C#CCC=N)SC
product: CSCC(C)C#CCC=N
barrier: 99.3 kcal/mol
reaction energy: +0.9 kcal/mol